Isomers, calculated energies in kJ/mol (electronic energies, gas phase; best shapes found)

| isomer | energy |
|---|---|
| C[C@@H]1[C@H]2C(=O)CC[C@@]12O | 0 |
| C=CC(=O)/C=C(/O)CC | 21 ± 2 |
| C=CC1(O)C=C(O)CC1 | 28 ± 2 |
| C=CC(=O)CCC(=C)O | 30 ± 2 |
| C=CC(O)(C=C=O)CC | 78 ± 2 |

| isomer | energy |
|---|---|
| CC(=S)/C(O)=C(\C)N | 0 |
| C[C@@]1(N)C[C@]1(O)C=S | 97 ± 2 |
| C[C@@]1(N)C[C@@]1(O)C=S | 98 ± 2 |
| CC(C)(N)C(O)=C=S | 101 ± 2 |
| CC1(C)NC1(O)C=S | 104 ± 2 |
| CC1(C)[NH2+]C([S-])=C1O | 144 ± 2 |

| isomer | energy |
|---|---|
| CC1=C(CO)C(CO)SC1 | 0 |
| C/C(CS)=C1\COC(O)C1 | 10 ± 3 |
| C[C@@]1([C@H](/C=C\O)CO)CS1 | 54 ± 3 |
| C/C(CS)=C(/C=C\O)CO | 61 ± 3 |
| C=C(C)/C(=C/C(O)S)CO | 84 ± 3 |
| CC(=C/S)/C(=C\CO)CO | 89 ± 3 |
| C=C(C)/C(=C\C(O)S)CO | 90 ± 3 |

| isomer | energy |
|---|---|
| N/C(Br)=N\N=C=CCl | 0 |
| N/C(Br)=N/N=C=CCl | 0 |
| N/C=N\N=C=C(Cl)Br | 15 ± 2 |
| NC(Br)/N=N\C#CCl | 132 ± 2 |
| N/C=N\N=C(/Br)[C]Cl | 157 ± 9 |
| ClC1=C=N[N-]C(Br)[NH2+]1 | 250 ± 2 |

| isomer | energy |
|---|---|
| CC1=CC(F)CC1=O | 0 |
| CC1C=C(F)CC1=O | 28 ± 2 |
| CC1=C(O)CC(F)=C1 | 73 ± 2 |
| CC1=CC(F)=CC1O | 87 ± 2 |

| isomer | energy |
|---|---|
| C=C1OCNPSC1S | 0 |
| C=C(OCNP)C(=S)S | 83 ± 3 |
| CC1(OCNP)SC1=S | 93 ± 3 |

| isomer | energy |
|---|---|
| CCC(=O)C(S)CS | 0 |
| CCC(=S)OCCS | 31 ± 2 |
| CCC(=S)C(S)CO | 52 ± 2 |
| CC[C@@]1(S)OC[C@@H]1S | 94 ± 2 |
| CCC(S)(C=S)OC | 112 ± 2 |

| isomer | energy |
|---|---|
| C=C1N=C(CCN)S1 | 0 |
| NCCc1[nH+][c-]cs1 | 39 ± 2 |
| C#CNC(=S)CCN | 46 ± 2 |
| C#C/N=C(/S)CCN | 81 ± 2 |
| C=C=[NH+]/C([S-])=C/CN | 185 ± 2 |

| isomer | energy |
|---|---|
| CC(C)OC(=S)N(C)C | 0 |
| CC(O)CC(=S)N(C)C | 15 ± 3 |
| C[C@@H]1C[C@](S)(N(C)C)O1 | 110 ± 3 |
| C[C@@H]1C[C@]([S-])([NH+](C)C)O1 | 170 ± 3 |

| isomer | energy |
|---|---|
| C[Si]1(N)C=C(O)CCC1 | 0 |
| NC[SiH]1CCCC(=O)C1 | 122 ± 3 |
| NC[SiH]1C=C(O)CCC1 | 153 ± 3 |
| CCC[SiH](C=C=O)CN | 187 ± 3 |